Calculated reactions (electronic energies, gas phase; relative to separate molecules; closed-shell steps only)

CON1C(C=N)=NN1C
* C/N=N/C(C=N)=N/OC, Ea = 44 ± 3 kJ/mol
* C=O.CN1N=C(C=N)N1, Ea = 177 ± 3 kJ/mol
O=C1OCC1O
* C=CO.O=C=O, Ea = 172 ± 1 kJ/mol
* C=O.O=C=CO, Ea = 244 ± 1 kJ/mol
* O=CCO.[C-]#[O+], Ea = 244 ± 2 kJ/mol
* O=C=C(O)CO, Ea = 336 ± 1 kJ/mol
* COC(=O)C=O, Ea = 364 ± 1 kJ/mol
* OC1=C(O)OC1, Ea = 403 ± 1 kJ/mol
COC(C)C(C)(C)C
* C=CC(C)(C)C.CO, Ea = 281 ± 1 kJ/mol
* C=[O+][CH-]C.CC(C)C, Ea = 393 ± 2 kJ/mol
* COC(C)(C)C(C)C, Ea = 524 ± 1 kJ/mol
NC(=O)C1COC1=O
* C=CC(N)=O.O=C=O, Ea = 169 ± 2 kJ/mol
* N=C(O)C1COC1=O, Ea = 204 ± 2 kJ/mol
* N=C=O.O=C=CCO, Ea = 236 ± 2 kJ/mol
* N=C=O.OC1=CCO1, Ea = 245 ± 2 kJ/mol
* N/C(O)=C1/COC1=O, Ea = 269 ± 2 kJ/mol
* N=C=O.O=C1CCO1, Ea = 362 ± 2 kJ/mol
* NC(=O)C1=C(O)OC1, Ea = 372 ± 3 kJ/mol
CSN(O)CN
* CS/N=C/N.O, Ea = 211 ± 2 kJ/mol
* CS.NCN=O, Ea = 224 ± 2 kJ/mol
* CS/N=C\N.O, Ea = 233 ± 9 kJ/mol
CC1CC=C(S)C1
* CC1CCC(=S)C1, Ea = 214 ± 2 kJ/mol
* C[C@H]1C[C@H]2S[C@H]2C1, Ea = 226 ± 9 kJ/mol
* CC(C)CC=C=S, Ea = 308 ± 2 kJ/mol
* C[C@H]1C[C@H]2[C@@H](S)[C@H]21, Ea = 347 ± 9 kJ/mol
CC(=O)OC1COC1=O
* C=COC(C)=O.O=C=O, Ea = 186 ± 2 kJ/mol
* C=O.CC(=O)OC=C=O, Ea = 246 ± 2 kJ/mol
* CC(=O)O.O=C1C=CO1, Ea = 279 ± 2 kJ/mol
* C=C1O[C@H]2CO[C@@]2(O)O1, Ea = 284 ± 2 kJ/mol
* C=C(O)OC1COC1=O, Ea = 321 ± 2 kJ/mol
* CC(=O)OC(=C=O)CO, Ea = 346 ± 2 kJ/mol
* CC(=O)OC1=C(O)OC1, Ea = 405 ± 2 kJ/mol
C#CCCNO.CCC(Br)N=O
* CC/C(Br)=N\O/C=C/CCNO, Ea = 133 ± 4 kJ/mol
* C=C(CCNO)CCC(Br)N=O, Ea = 352 ± 4 kJ/mol